Isomers, calculated energies in kcal/mol (electronic energies, gas phase; best shapes found)

| isomer | energy |
|---|---|
| C=CC(CN)ON=O | 0.0 |
| NCC1C=[N+]([O-])OC1 | 2.5 ± 0.6 |
| NC[C@H]1C[C@H]1[N+](=O)[O-] | 4.1 ± 0.6 |
| N/C=C/C/C=[N+](\[O-])O | 5.6 ± 0.6 |
| NCC1C/C1=[N+](\[O-])O | 31.8 ± 0.6 |

| isomer | energy |
|---|---|
| C=C1ONC/C1=C/O | 0.0 |
| C=C=C(C=O)CNO | 15.5 ± 0.6 |
| C#C/C(=C\O)CNO | 22.8 ± 0.6 |
| C=C/C(=C/[O-])C[NH+]=O | 28.2 ± 2.1 |
| C=C/C(=C\[O-])C[NH+]=O | 28.8 ± 2.1 |